[1,5] hydrogen shift, calculated barrier and reaction energy (gas phase, no zero-point energy; closed-shell steps only; ±0.5 kcal/mol)

(barrier, reaction energy; kcal/mol)
C=C(CC[O-])C(C)C>>[CH-]=C(CCO)C(C)C  19  18
C=C(CCl)CC[O-]>>[CH-]=C(CCl)CCO  18  15
C/C(=N\[C@@H](C)[C@@H](C)Br)C1=CC1>>CC(N[C@@H](C)[C@@H](C)Br)=C1C=C1  63  14
C=CCC(N)[O-]>>[CH-]=CCC(N)O  54  24
C=CCC([O-])c1ccncc1>>[CH-]=CCC(O)c1ccncc1  55  32
C=C(CC[O-])c1ccccc1>>[CH-]=C(CCO)c1ccccc1  16  14